[1,4] hydrogen shift, calculated (gas phase, no zero-point energy; closed-shell steps only)

barrier, reaction energy in kcal/mol
- CC1OC(=C=S)SC1=O → Cc1oc(C=S)[s+]c1[O-]: 64.7 ± 0.6, -3.8 ± 0.6
- COC1=C(F)CC1N → C=[O+][C-]1[C@H](F)C[C@@H]1N: 68.1 ± 0.6, +45.2 ± 0.6
- CC(=N)ONC#N → CC(=[NH2+])ON=C=[N-]: 15.0 ± 0.5, +10.3 ± 0.5
- CP(C)c1c[nH]c(=O)nc1N → C[PH](C)=C1C=[NH+]C([O-])=NC1=N: 38.9 ± 0.8, +29.3 ± 0.8
- OC1(F)CO/C1=N\S → [O-]C1(F)CO/C1=[NH+]\S: 45.1 ± 0.6, +27.5 ± 0.6
- COC(=C=S)C#N → C=[O+]/C(C#N)=C/[S-]: 38.6 ± 0.5, +25.4 ± 2.1